Ring closure (ring of 4), calculated barrier and reaction energy (gas phase, electronic energies; closed-shell steps only; machine-learned potential, ±2 kJ/mol)

barrier, reaction energy in kJ/mol
C=C/C(F)=C(/F)ON | NOC1(F)CC=C1F | 178 | +3
NC/[NH+]=C/CC(F)F | FC(F)CC1NC[NH2+]1 | 152 | +91
C/C=N/C(=C/N)NC | CNC1=N[C@@H](C)[C@@H]1N | 114 | -7
C=NC(=C)C(C)(O)N=C | C=NC(C)(O)C1=NCC1 | 178 | 0
C=C(O)C(=C=O)OCCl | O=C1CC(O)=C1OCCl | 53 | -60
CC(N)(O)C#CP | CC1(O)[C-]=C(P)[NH2+]1 | 240 | +219